[R]C1CS1 with bromide: calculated barriers for 5 substituents R (gas phase, electronic energies; relative to the pair in contact; lowest routes found; from a machine-learned potential, ±2 kJ/mol)

R = aminomethyl: NCC1CS1.[Br-] → NCC([S-])CBr

R,barrier / kJ/mol,reaction energy / kJ/mol
chloro,49,22
fluoromethyl,53,36
aminomethyl,81,60
dihydroxyboryl,96,63
carbamoyl,104,70